[R]C1=CC1 with cyanomethanide: computed barriers for 15 substituents R (gas phase, no zero-point energy; relative to the pair in contact; lowest routes found; ±3 kJ/mol)

R = 2-hydroxyethyl: OCCC1=CC1.[CH2-]C#N → N#CCC/C=[C-]/CCO

barrier, kJ/mol
FC(F)(F)OC1=CC1.[CH2-]C#N → N#CCC/C=[C-]/OC(F)(F)F: 81
CSC1=CC1.[CH2-]C#N → CS/[C-]=C/CCC#N: 84
COC(=O)C1=CC1.[CH2-]C#N → COC([O-])=C=CCCC#N: 86
CC(=O)OC1=CC1.[CH2-]C#N → CC(=O)O/[C-]=C/CCC#N: 96
C1=C(c2ccco2)C1.[CH2-]C#N → N#CCC/C=[C-]/c1ccco1: 98
FC1=CC1.[CH2-]C#N → N#CCC/C=[C-]/F: 99
FCC1=CC1.[CH2-]C#N → N#CCC/C=[C-]/CF: 108
C1=C(c2cccs2)C1.[CH2-]C#N → N#CCC/C=[C-]/c1cccs1: 110
C1=CC1.[CH2-]C#N → [CH-]=CCCC#N: 113
COC1=CC1.[CH2-]C#N → CO/[C-]=C/CCC#N: 121
COCC1=CC1.[CH2-]C#N → COC/[C-]=C/CCC#N: 122
CCC1=CC1.[CH2-]C#N → CC/[C-]=C/CCC#N: 124
C=CCC1=CC1.[CH2-]C#N → C=CC/[C-]=C/CCC#N: 126
OCCC1=CC1.[CH2-]C#N → N#CCC/C=[C-]/CCO: 133
C=C(C)C1=CC1.[CH2-]C#N → C=C(C)/[C-]=C/CCC#N: 147